Lowest calculated barriers found (electronic energies, gas phase; products apart; from a machine-learned potential)

Reactant: C#CCC(C)Br
Product: Br.C#C/C=C\C
Reaction energy: 18.8 ± 0.5 kcal/mol
Barrier: 53.9 ± 0.4 kcal/mol

Reactant: C#CCC(C)Br
Product: Br.C#C/C=C/C
Reaction energy: 19.2 ± 0.5 kcal/mol
Barrier: 55.0 ± 0.4 kcal/mol

Reactant: C#CCC(C)Br
Product: Br.C#CCC=C
Reaction energy: 23.8 ± 0.4 kcal/mol
Barrier: 56.7 ± 0.4 kcal/mol

Reactant: C#CCC(C)Br
Product: C=C=C.C=CBr
Reaction energy: 29.1 ± 0.4 kcal/mol
Barrier: 64.1 ± 0.4 kcal/mol

Reactant: C#CCC(C)Br
Product: CC1C/C1=C/Br
Reaction energy: 6.5 ± 0.4 kcal/mol
Barrier: 68.8 ± 2.0 kcal/mol

Reactant: C#CCC(C)Br
Product: C#CC(Br)CC
Reaction energy: 3.5 ± 0.4 kcal/mol
Barrier: 71.5 ± 0.4 kcal/mol

Reactant: C#CCC(C)Br
Product: C#CCCCBr
Reaction energy: 1.4 ± 0.4 kcal/mol
Barrier: 74.6 ± 0.4 kcal/mol


Reactant: FCC(Br)C[SiH3]
Product: C=CCF.[SiH3]Br
Reaction energy: -0.3 ± 0.4 kcal/mol
Barrier: 46.8 ± 0.5 kcal/mol

Reactant: FCC(Br)C[SiH3]
Product: C=CCBr.F[SiH3]
Reaction energy: -18.1 ± 0.4 kcal/mol
Barrier: 48.7 ± 0.5 kcal/mol

Reactant: FCC(Br)C[SiH3]
Product: Br.F/C=C\C[SiH3]
Reaction energy: 19.8 ± 0.5 kcal/mol
Barrier: 50.2 ± 0.4 kcal/mol

Reactant: FCC(Br)C[SiH3]
Product: FC(C[SiH3])CBr
Reaction energy: -1.6 ± 0.4 kcal/mol
Barrier: 52.9 ± 0.4 kcal/mol

Reactant: FCC(Br)C[SiH3]
Product: Br.FC/C=C\[SiH3]
Reaction energy: 22.7 ± 0.5 kcal/mol
Barrier: 56.2 ± 0.5 kcal/mol

Reactant: FCC(Br)C[SiH3]
Product: FCC([SiH3])CBr
Reaction energy: 2.4 ± 0.4 kcal/mol
Barrier: 58.7 ± 0.4 kcal/mol

Reactant: FCC(Br)C[SiH3]
Product: FC(Br)CC[SiH3]
Reaction energy: -0.1 ± 0.4 kcal/mol
Barrier: 67.5 ± 0.5 kcal/mol

Reactant: FCC(Br)C[SiH3]
Product: C=C(Br)C[SiH3].F
Reaction energy: 12.1 ± 0.4 kcal/mol
Barrier: 67.6 ± 0.4 kcal/mol


Reactant: N#CCC(Br)CC(N)=O
Product: N#CCC(Br)CC(=N)O
Reaction energy: 14.2 ± 0.6 kcal/mol
Barrier: 47.7 ± 0.6 kcal/mol

Reactant: N#CCC(Br)CC(N)=O
Product: Br.N#C/C=C/CC(N)=O
Reaction energy: 21.8 ± 0.7 kcal/mol
Barrier: 58.4 ± 0.6 kcal/mol

Reactant: N#CCC(Br)CC(N)=O
Product: N[C@]1(O)C[C@H](Br)C=C=N1
Reaction energy: 62.5 ± 0.6 kcal/mol
Barrier: 65.1 ± 0.6 kcal/mol

Reactant: N#CCC(Br)CC(N)=O
Product: N#CCC(Br)/C=C(\N)O
Reaction energy: 21.2 ± 0.6 kcal/mol
Barrier: 67.1 ± 0.6 kcal/mol

Reactant: N#CCC(Br)CC(N)=O
Product: C=C=N.NC(=O)/C=C/Br
Reaction energy: 52.9 ± 0.6 kcal/mol
Barrier: 71.3 ± 0.6 kcal/mol

Reactant: N#CCC(Br)CC(N)=O
Product: N#CCC(CBr)C(N)=O
Reaction energy: 1.3 ± 0.6 kcal/mol
Barrier: 73.7 ± 0.7 kcal/mol

Reactant: N#CCC(Br)CC(N)=O
Product: N#CC(Br)CCC(N)=O
Reaction energy: 5.2 ± 0.6 kcal/mol
Barrier: 78.0 ± 0.6 kcal/mol

Reactant: N#CCC(Br)CC(N)=O
Product: N=C1CC(Br)C=C(N)O1
Reaction energy: 19.0 ± 0.6 kcal/mol
Barrier: 82.7 ± 0.6 kcal/mol

Reactant: N#CCC(Br)CC(N)=O
Product: CC(Br)CC#N.N=C=O
Reaction energy: 16.2 ± 0.6 kcal/mol
Barrier: 87.1 ± 0.6 kcal/mol